Isomers, calculated energies in kcal/mol (electronic energies, gas phase; best shapes found)

COC(CF)C(C)=O < CO[C@H]1CO[C@]1(C)F < C=C(F)C(CO)OC
0.0, 10.2 ± 0.6, 12.4 ± 0.6

C=[P+]([O-])COC < COCPC=O < COCP1CO1 < CO/C=P\CO < CO/C=P/CO < [CH2-]/[O+]=P\COC
0.0, 11.3 ± 0.4, 13.4 ± 0.4, 16.4 ± 0.4, 18.7 ± 0.4, 45.1 ± 2.0